Computed reactions, easiest found (gas phase, no zero-point energy; reactants and products apart; closed-shell steps only; from a machine-learned potential, ±0.8 kcal/mol)

From CN(C)CC1=C(Br)CCNC1
  C=NCC(CN(C)C)C(=C)Br   activation energy 74 kcal/mol   reaction energy 19 kcal/mol
  C=NCC/C(Br)=C/CN(C)C   activation energy 106 kcal/mol   reaction energy 18 kcal/mol


From CO/C(SC)=C(\C=O)CCO
  C=C(C=O)C(OC)SC.C=O   activation energy 53 kcal/mol   reaction energy 24 kcal/mol
  CO/C=C(/CCO)C(=O)SC   activation energy 54 kcal/mol   reaction energy -7 kcal/mol
  CSC1(/C(=C\O)CCO)CO1   activation energy 64 kcal/mol   reaction energy 12 kcal/mol
  CO[C@H](SC)[C@@]1(C=O)CCO1   activation energy 79 kcal/mol   reaction energy 16 kcal/mol
  CO/C(=C/CCO)SC.[C-]#[O+]   activation energy 88 kcal/mol   reaction energy 6 kcal/mol
  C=O.CO/C(SC)=C(/C)C=O   activation energy 92 kcal/mol   reaction energy 20 kcal/mol


From CONC(N)O.FC1=C2CC12F
  CON[C@H](O)N[C@H]1CC(F)=C1F   activation energy 20 kcal/mol   reaction energy -63 kcal/mol


From CC#CCB(C)CNN
  CC#CCB(C)C=N.N   activation energy 54 kcal/mol   reaction energy -9 kcal/mol